Easiest reactions found, calculated (electronic energies, gas phase; closed-shell steps only; machine-learned potential, ±0.6 kcal/mol)

product, reaction energy, barrier (kcal/mol)

From C=C=C1CN(C)C1=C
C#CN(C)CC#CC	16.0	63.0
C=C1CC2=C1CN2C	34.6	69.2